Computed reactions, easiest found (electronic energies, gas phase; reactants and products apart)

{"reactant": "CS[C@@H]1C(=O)[C@@H]1C", "reactions_kcal_mol": [{"product": "C/C=C\\SC.[C-]#[O+]", "barrier": 38.2, "reaction_energy": -19.8, "error": 0.5, "type": "retro-[2+1] cycloaddition"}, {"product": "C/C=C\\C(=O)SC", "barrier": 43.5, "reaction_energy": -33.3, "error": 0.5}]}
{"reactant": "CCC(C)(CS)O[SiH3]", "reactions_kcal_mol": [{"product": "CCC1(C)CS[SiH2]O1.[H][H]", "barrier": 43.0, "reaction_energy": -7.6, "error": 0.6, "type": "loss of hydrogen"}, {"product": "C=C(CC)CS.O[SiH3]", "barrier": 60.7, "reaction_energy": 16.2, "error": 0.6}, {"product": "CC/C(C)=C/S.O[SiH3]", "barrier": 61.6, "reaction_energy": 14.2, "error": 0.6}, {"product": "C/C=C(/C)CS.O[SiH3]", "barrier": 67.0, "reaction_energy": 15.0, "error": 0.6}, {"product": "C=S.CCC(C)O[SiH3]", "barrier": 79.8, "reaction_energy": 28.4, "error": 0.6}]}
{"reactant": "CS/C=C/O.Cl", "reactions_kcal_mol": [{"product": "CSCC(O)Cl", "barrier": 26.0, "reaction_energy": -20.2, "error": 0.4, "type": "addition"}, {"product": "CSC(Cl)CO", "barrier": 29.8, "reaction_energy": -15.7, "error": 0.5, "type": "addition"}, {"product": "CS/C=C/Cl.O", "barrier": 52.7, "reaction_energy": -1.0, "error": 0.4}]}
{"reactant": "C1PC2CN1O2.CC/C(P)=N\\P", "reactions_kcal_mol": [{"product": "CC[C@@H](P)N(P)P1CN2C[C@H]1O2", "barrier": 47.2, "reaction_energy": -25.3, "error": 2.2, "type": "addition"}]}
{"reactant": "CCC(O)N1N=C=CSNS1", "reactions_kcal_mol": [{"product": "CCC(O)N=[N+]=C=CSN[S-]", "barrier": 38.1, "reaction_energy": 31.0, "error": 2.2, "type": "ring opening"}, {"product": "CCC1OC2=CSNSN1N2", "barrier": 62.3, "reaction_energy": -5.7, "error": 0.8}, {"product": "CC.O=CN1N=C=CSNS1", "barrier": 90.1, "reaction_energy": 8.1, "error": 0.8, "type": "loss of ethane"}]}
{"reactant": "C/N=C(\\C)C(F)=C=CO", "reactions_kcal_mol": [{"product": "C/N=C(C)/C(F)=C\\C=O", "barrier": 40.4, "reaction_energy": -25.8, "error": 0.6, "type": "[1,3] hydrogen shift"}, {"product": "CN/C(C)=C(/F)C#CO", "barrier": 41.5, "reaction_energy": 7.8, "error": 0.7, "type": "[1,5] hydrogen shift"}]}